Calculated barriers (gas phase, electronic energies; relative to separate molecules; closed-shell steps only)

Reactions of CC1NC(C)(C)C=C1F
→ C.Cc1cc(F)c(C)[nH]1: activation energy 281 ± 3 kJ/mol  (loss of methane)
→ CC1(C)C=CC(C)(F)N1: activation energy 293 ± 3 kJ/mol
→ C/C=N/C(C)(C)/C=C/F: activation energy 331 ± 3 kJ/mol
→ CC1(C)C[C@@]2(F)C[C@H]2N1: activation energy 367 ± 9 kJ/mol

---

Reactions of COC(=O)C(N)(O)Br
→ Br.COC(=O)C(N)=O: activation energy 46 ± 2 kJ/mol  (loss of hydrogen bromide)
→ COC(=O)C([NH3+])=O.[Br-]: activation energy 164 ± 2 kJ/mol  (loss of bromide)

---

Reactions of C=CC1=CNO[C@@H]1[C@H](Br)CN
→ C=C[C@@]1(C=N)O[C@@H]1[C@H](Br)CN: activation energy 161 ± 9 kJ/mol  ([1,3] shift of a group)
→ C=C[C@@]12CNO[C@@H]1[C@H](Br)CN2: activation energy 264 ± 3 kJ/mol
→ C/C=C1\C(=C/CN)ONC1Br: activation energy 280 ± 3 kJ/mol
→ C=CC1=CNOC1CBr.C=N: activation energy 460 ± 3 kJ/mol

---

Reactions of N/[NH+]=C(\[O-])[C]Cl.O=C(F)/N=C/F
→ NNC(=O)[C@@]1(Cl)[C@H](F)N1C(=O)F: activation energy -14 ± 4 kJ/mol  ([2+1] cycloaddition)